Calculated reactions and barriers (gas phase, electronic energies; products apart; from a machine-learned potential, ±0.5 kcal/mol)

reactant: S=C1SC[C:2]1([OH:1])[OH:3]
product: S=C1SC[C:2]1=[O:3].[OH2:1]
bonds: broken O1–C2, O3–H4; formed O1–H4
barrier: 46 kcal/mol
reaction energy: +10 kcal/mol

reactant: O[C:1]1(O)[CH2:2][S:3][C:4]1=S
product: O[C:1](O)=[CH2:2].S=[C:4]=[S:3]
bonds: broken C1–C4, C2–S3
barrier: 56 kcal/mol
reaction energy: +2 kcal/mol

reactant: O[C:2]1([OH:1])CS[C:3]1=S
product: O[C:2](CS[CH:3]=S)=[O:1]
bonds: broken O1–H4, C2–C3; formed C3–H4
barrier: 62 kcal/mol
reaction energy: -14 kcal/mol


reactant: C[N:3](Br)[C:2](=O)[OH:1]
product: C[NH:3]Br.O=[C:2]=[O:1]
bonds: broken O1–H4, C2–N3; formed N3–H4
barrier: 38 kcal/mol
reaction energy: -3 kcal/mol

reactant: OC(=[O:1])[N:2](Br)[CH3:3]
product: O/C([O:1][CH3:3])=[N:2]\Br
bonds: broken N2–C3; formed O1–C3
barrier: 72 kcal/mol
reaction energy: +15 kcal/mol

reactant: C[N:3]([C:2](=O)[OH:1])[Br:4]
product: C[N:3]([OH:1])[C:2](=O)[Br:4]
bonds: broken O1–C2, N3–Br4; formed O1–N3, C2–Br4
barrier: 78 kcal/mol
reaction energy: +24 kcal/mol